Calculated reactions, lowest barriers found (gas phase, no zero-point energy; products apart; closed-shell steps only; machine-learned potential)

Start: CO[SiH2]C1CC1
- C=CC[SiH2]OC: barrier 60.2 ± 2.0 kcal/mol   reaction energy -5.5 ± 0.4 kcal/mol
- C/C=C/[SiH2]OC: barrier 68.3 ± 2.1 kcal/mol   reaction energy -7.6 ± 0.4 kcal/mol
- CC/C=[SiH]\OC: barrier 72.3 ± 2.0 kcal/mol   reaction energy +17.2 ± 0.4 kcal/mol
- C=O.[SiH3]C1CC1: barrier 80.2 ± 0.4 kcal/mol   reaction energy +48.6 ± 0.4 kcal/mol
- C.O=[SiH]C1CC1: barrier 87.5 ± 0.4 kcal/mol   reaction energy +14.9 ± 0.4 kcal/mol
- C1CC1[SiH]1CO1.[H][H]: barrier 88.1 ± 0.5 kcal/mol   reaction energy +46.5 ± 0.4 kcal/mol
- C.C1=CC1.O=[SiH2]: barrier 96.6 ± 0.4 kcal/mol   reaction energy +80.2 ± 0.4 kcal/mol